Lowest calculated barriers found (electronic energies, gas phase; machine-learned potential)

From C=C1N=NCN1C

| product | barrier (kcal/mol) | reaction energy (kcal/mol) | kind |
|---|---|---|---|
| C=C1[N-]NC=[N+]1C | 50.4 ± 0.5 | 7.7 ± 0.5 | [1,2] hydrogen shift |
| Cc1nncn1C | 66.5 ± 0.5 | -34.2 ± 0.5 | [1,5] hydrogen shift |
| C=C1[N-]NC[N+]1=C | 78.8 ± 2.1 | 48.5 ± 2.1 | [1,4] hydrogen shift |